Loss of hydrogen chloride, calculated reaction energy (gas phase, no zero-point energy; products apart; closed-shell steps only; from a machine-learned potential, ±0.6 kcal/mol)

reaction energy in kcal/mol
- C/C=C(\CC)CCCCl → C=CC/C(=C/C)CC.Cl: 19.1
- FCNCCCl → Cl.FC1CCN1: 21.1
- O=C=C(Br)C(O)(Cl)/C=C/CO → Cl.O=C=C(Br)C(=O)/C=C/CO: 0.4
- CCOC(Cl)(C#CCO)CN → CCO/C(C#CCO)=C\N.Cl: 12.1
- CCC(C)=C=C(Cl)Cl → C=C(C#CCl)CC.Cl: 20.2
- CC(=O)C(N)(Cl)C#N → CC(=O)C(=N)C#N.Cl: 14.1
- FCNCCCl → C=CNCF.Cl: 15.6
- C[C@H]1CO[C@@H](Cl)[C@@H]1F → CC1COC=C1F.Cl: 25.5